Calculated reactions, lowest barriers found (gas phase, no zero-point energy; reactants and products apart)

Start: C#CC(CC)(COCl)NC
- C=O.CCC(=C=CCl)NC: reaction energy -27.4 ± 0.7 kcal/mol, barrier 50.7 ± 2.1 kcal/mol
- C=C.C=C=C(COCl)NC: reaction energy 21.6 ± 0.7 kcal/mol, barrier 62.6 ± 0.7 kcal/mol

* * *

Start: C/C=C(\C=O)SNC
- C=C/C(=C\O)SNC: reaction energy 7.1 ± 0.6 kcal/mol, barrier 32.3 ± 0.6 kcal/mol
- C=N.CCC(=S)C=O: reaction energy 10.7 ± 0.6 kcal/mol, barrier 36.8 ± 0.6 kcal/mol
- CC1CNS/C1=C/O: reaction energy -8.3 ± 0.6 kcal/mol, barrier 69.4 ± 0.6 kcal/mol

* * *

Start: C=NC(N)C(=O)N(N)C(N)=O
- C=NC([NH2+]C(N)=O)/C([O-])=N/N: reaction energy 28.7 ± 0.8 kcal/mol, barrier 42.0 ± 0.8 kcal/mol
- C=NC(N)/C(O)=N\N.N=C=O: reaction energy 31.5 ± 0.8 kcal/mol, barrier 43.7 ± 0.8 kcal/mol
- C=N[C@@H]1N[C@@](N)(O)N(N)C1=O: reaction energy 9.5 ± 0.8 kcal/mol, barrier 46.3 ± 0.8 kcal/mol
- C#N.N/C=C(/O)N(N)C(N)=O: reaction energy 27.3 ± 0.8 kcal/mol, barrier 54.3 ± 0.8 kcal/mol
- C=NC(N)C(=O)N(N)C(=N)O: reaction energy 24.0 ± 0.8 kcal/mol, barrier 57.6 ± 0.8 kcal/mol

* * *

Start: CC1(C)SN[O+]1[BH2-]COP
- CC(C)=[O+][BH2-]COP.N=S: reaction energy -18.7 ± 2.1 kcal/mol, barrier 18.6 ± 2.1 kcal/mol

* * *

Start: CCOC(O)(F)C(C)(C)N[SiH3]
- CCOC(=O)C(C)(C)N[SiH3].F: reaction energy 0.9 ± 0.8 kcal/mol, barrier 33.2 ± 0.8 kcal/mol
- CC(C)(N[SiH3])C(=O)F.CCO: reaction energy 11.6 ± 0.8 kcal/mol, barrier 44.5 ± 0.8 kcal/mol
- CC(C)N[SiH3].CCOC(=O)F: reaction energy 6.6 ± 0.8 kcal/mol, barrier 86.7 ± 0.8 kcal/mol

* * *

Start: OC1=C(S)C2(CN2)C1
- O=C1C[C@@]2(CN2)[C@@H]1S: reaction energy -9.6 ± 0.6 kcal/mol, barrier 41.4 ± 0.6 kcal/mol
- O=C1C[C@@]2(CN2)[C@H]1S: reaction energy -8.1 ± 0.6 kcal/mol, barrier 43.7 ± 0.6 kcal/mol
- NCC1=CC(O)=C1S: reaction energy 22.1 ± 0.6 kcal/mol, barrier 63.4 ± 0.6 kcal/mol
- NCC1=C(S)C(=O)C1: reaction energy -24.5 ± 0.6 kcal/mol, barrier 63.5 ± 0.6 kcal/mol
- CC1(C(S)=C=O)CN1: reaction energy -11.5 ± 0.6 kcal/mol, barrier 75.6 ± 0.6 kcal/mol
- O/C(=C\S)CC1=NC1: reaction energy -1.6 ± 0.6 kcal/mol, barrier 77.4 ± 2.1 kcal/mol

* * *

Start: CC[C@@H]1[C@@H](NC)N1O
- CC/C=N\C(O)NC: reaction energy -45.6 ± 0.6 kcal/mol, barrier 36.6 ± 0.6 kcal/mol
- CCC(/C=N/C)NO: reaction energy -14.1 ± 0.6 kcal/mol, barrier 41.1 ± 0.6 kcal/mol
- CCC(/C=N\C)NO: reaction energy -8.4 ± 0.6 kcal/mol, barrier 62.3 ± 0.6 kcal/mol
- CCC1=NC1NC.O: reaction energy -17.1 ± 0.6 kcal/mol, barrier 67.1 ± 0.6 kcal/mol
- CCC1N=C1NC.O: reaction energy -22.6 ± 0.6 kcal/mol, barrier 69.1 ± 0.6 kcal/mol
- CCC(CNC)N=O: reaction energy -3.9 ± 0.6 kcal/mol, barrier 73.4 ± 0.6 kcal/mol

* * *

Start: N=C1BSC1.O=c1oscc1O
- N=CCSBOc1csoc1=O: reaction energy -41.6 ± 0.8 kcal/mol, barrier 34.4 ± 0.8 kcal/mol